Lowest calculated barriers found (electronic energies, gas phase; products apart; closed-shell steps only; ±0.6 kcal/mol)

CC1CSC=NN1C
- C/N=N/C=S.C=CC: ΔE = 45.7 kcal/mol, Ea = 56.6 kcal/mol  (retro-[4+2] cycloaddition)
- C=CCSC/N=N/C: ΔE = 22.1 kcal/mol, Ea = 62.2 kcal/mol
- [C-]#[N+]N(C)C(C)CS: ΔE = 32.9 kcal/mol, Ea = 67.8 kcal/mol
- C/C=C\S/C=N\NC: ΔE = 17.4 kcal/mol, Ea = 68.4 kcal/mol
- C=NC(C)CSC=N: ΔE = -1.1 kcal/mol, Ea = 73.3 kcal/mol